Computed reactions and their energies (gas phase, no zero-point energy; reactants and products apart; closed-shell steps only; ±0.8 kcal/mol)

Reactant: CC(=O)O.CP(C)CC(=O)F
Product: CC(=O)OC(O)(F)CP(C)C
Reaction energy: -2.8 kcal/mol

Reactant: CC(=O)O.CP(C)CC(=O)F
Product: CC(=O)OC(=O)CP(C)C.F
Reaction energy: 4.8 kcal/mol

Reactant: CC(=O)O.CP(C)CC(=O)F
Product: CC(=O)O.CP(C)C=C=O.F
Reaction energy: 25.7 kcal/mol

Reactant: CC(=O)O.CP(C)CC(=O)F
Product: C=C(O)OC(O)(F)CP(C)C
Reaction energy: 24.2 kcal/mol

Reactant: CC(=O)O.CP(C)CC(=O)F
Product: CP(CC(=O)F)CC(C)(O)O
Reaction energy: 1.7 kcal/mol


Reactant: CC(=O)O.O=C(F)CBr
Product: CC(=O)OC(O)(F)CBr
Reaction energy: -6.2 kcal/mol

Reactant: CC(=O)O.O=C(F)CBr
Product: CC(=O)OC(=O)CBr.F
Reaction energy: 3.7 kcal/mol


Reactant: CC(=O)O.N#CCCC(=O)F
Product: CC(=O)OC(O)(F)CCC#N
Reaction energy: -5.2 kcal/mol

Reactant: CC(=O)O.N#CCCC(=O)F
Product: CC(=O)OC(=N)CCC(=O)F
Reaction energy: -2.4 kcal/mol

Reactant: CC(=O)O.N#CCCC(=O)F
Product: CC(=O)OC(=O)CCC#N.F
Reaction energy: 5.6 kcal/mol

Reactant: CC(=O)O.N#CCCC(=O)F
Product: CC(=O)C(C#N)CC(=O)F.O
Reaction energy: 10.9 kcal/mol


Reactant: CC(=O)O.O.O=C(O)CCC(=O)F
Product: CC(=O)O.CCC(=O)F.O.O=C=O
Reaction energy: -5.2 kcal/mol